Calculated barriers (electronic energies, gas phase; relative to separate molecules; closed-shell steps only; from a machine-learned potential)

product, barrier (kcal/mol)

Start: C/N=C(\Cl)C(=O)C(C)(N)OC
COC(C)(N)C(=O)Cl.[C-]#[N+]C	33.0 ± 0.8
C/N=C1\NC(C)(OC)C1=O.Cl	38.3 ± 0.8  (loss of hydrogen chloride)
C/N=C(\Cl)C(=O)C(C)=N.CO	59.0 ± 0.8  (loss of methanol)
C/N=C(\Cl)[C@]1(O)N[C@]1(C)OC	67.0 ± 0.8
C=C(OC)C(=O)/C(Cl)=N/C.N	71.0 ± 0.8  (loss of ammonia)
Start: C=C(S)C#CSCP
C=C(S)C=C=S.C=P	30.9 ± 0.6
CC(=S)C#CSCP	53.3 ± 0.6  ([1,3] hydrogen shift)
Start: O=[N+]1CC(O)O1
O=CC[N+](=O)O	13.2 ± 0.4
O=[N+]=CC(=O)O.[H][H]	95.4 ± 0.4  (loss of hydrogen)
Start: C#CC1=NON1.OC1=NO[C]1
OC1=NOC12C=C2C1=NON1	-2.2 ± 0.8  ([2+1] cycloaddition)
Start: CCC(C)/C=N\OC
C/C=C/NOC.C=C	66.7 ± 0.6  (loss of ethylene)
CC/C(C)=C\[N-][OH+]C	66.8 ± 0.6  ([1,4] hydrogen shift)
Start: CC(Cl)CCP
C/C=C/CP.Cl	56.0 ± 0.4  (loss of hydrogen chloride)
C=CCCP.Cl	56.5 ± 0.4  (loss of hydrogen chloride)
CC1CCP1.Cl	74.2 ± 0.4  (loss of hydrogen chloride)
CC(CP)CCl	75.7 ± 0.4
C=P.CC(C)Cl	91.4 ± 2.0